Loss of water, calculated (gas phase, no zero-point energy; closed-shell steps only; ±3 kJ/mol)

barrier in kJ/mol
N=C([O-])CCCO → C=CCC(=N)[O-].O: 204
C[C@@H](CO)C[C@@H](O)SS → CC(/C=C/SS)CO.O: 317
CCC(O)(O)SSC(F)CO → C=C(F)SSC(O)(O)CC.O: 319
CO[C@@H](C)[C@](O)(F)CBr → COC(C)/C(F)=C/Br.O: 338
CC1=CCCC1(N)O → CC1=CCC=C1N.O: 214
NCC(C#CCCO)CCO → C=CC#CC(CN)CCO.O: 303
C/C(C=N)=C(\C)CO → C=C(C)C(C)=C=N.O: 331
C=C[C@@](N)(O)[C@@H](O)CC → C=CC(=N)C(O)CC.O: 238